Easiest reactions found, calculated (gas phase, electronic energies; reactants and products apart; closed-shell steps only; machine-learned potential)

Reactions of C[C@H]1C[C@@H](F)O[C@@]1(C)F

| product | barrier (kJ/mol) | reaction energy (kJ/mol) | kind |
|---|---|---|---|
| C=C1O[C@H](F)C[C@@H]1C.F | 223 ± 3 | 89 ± 3 | loss of hydrogen fluoride |
| C[C@H]1C=CO[C@@]1(C)F.F | 246 ± 3 | 84 ± 3 | loss of hydrogen fluoride |
| CC(CC=O)C(C)(F)F | 330 ± 3 | 34 ± 3 |  |
| C/C(F)=C(\C)CC(O)F | 372 ± 3 | 71 ± 3 |  |
| C[C@@H](/C=C/F)[C@@](C)(O)F | 383 ± 3 | 75 ± 3 |  |
| C[C@@H](/C=C\F)[C@@](C)(O)F | 397 ± 3 | 74 ± 3 |  |

Reactions of FCN=C=C1CC(F)N1F

| product | barrier (kJ/mol) | reaction energy (kJ/mol) | kind |
|---|---|---|---|
| C=C(/N=C/F)/C(F)=N/CF | 222 ± 9 | -303 ± 3 |  |

Reactions of N=C(CF)NCO

| product | barrier (kJ/mol) | reaction energy (kJ/mol) | kind |
|---|---|---|---|
| C=O.N=C(N)CF | 98 ± 2 | 85 ± 2 | loss of formaldehyde |
| C=NC(=N)CF.O | 266 ± 2 | 89 ± 2 | loss of water |
| N/C(=C/F)NCO | 289 ± 2 | 58 ± 2 | [1,3] hydrogen shift |

Reactions of CCC1=CSN(C)C1

| product | barrier (kJ/mol) | reaction energy (kJ/mol) | kind |
|---|---|---|---|
| C=NCC(C=S)CC | 272 ± 9 | 23 ± 2 |  |
| CCC(C=S)/C=N/C | 283 ± 2 | 9 ± 2 |  |
| CCC(C=S)/C=N\C | 285 ± 2 | 25 ± 2 |  |
| CC/C(C=S)=C/NC | 296 ± 2 | -43 ± 2 |  |

Reactions of C=C(F)C12[CH-][S+]1O2.S=C1SC12CS2

| product | barrier (kJ/mol) | reaction energy (kJ/mol) | kind |
|---|---|---|---|
| F[C-]1CSC2(SC23CS3)C2[S+]3OC123 | 68 ± 4 | -138 ± 4 | [4+2] cycloaddition |

Reactions of NC/C(=C/O)CC=O

| product | barrier (kJ/mol) | reaction energy (kJ/mol) | kind |
|---|---|---|---|
| NC[C@]1(C=O)C[C@H]1O | 80 ± 2 | 29 ± 2 |  |
| O/C=C1/CNC(O)C1 | 147 ± 3 | -15 ± 2 |  |
| NCC1=COC(O)C1 | 169 ± 2 | -19 ± 2 |  |
| N/C=C(\C=O)CCO | 239 ± 2 | -41 ± 2 |  |
| C=C(C=O)CN.C=O | 269 ± 3 | 91 ± 2 | loss of formaldehyde |
| NCC(C=O)CC=O | 282 ± 2 | -30 ± 2 | [1,3] hydrogen shift |
| NCC(/C=C\O)=C/O | 305 ± 3 | 1 ± 2 | [1,3] hydrogen shift |